Easiest calculated reactions found for C=NCCF, by partner (gas phase, electronic energies; reactants and products apart; ±2 kJ/mol)

| partner | products | barrier (kJ/mol) | reaction energy (kJ/mol) |
|---|---|---|---|
| acetic acid | CC(=O)OCNCCF | 42 | -67 |
| methylborane | CB/C=N\CCF.[H][H] | 90 | 6 |
| N,N-dimethylvinylamine | CN(C)CCC/N=C/CF | 137 | -86 |
| hydrogen cyanide | N=CC/N=C/CF | 157 | -40 |
| ethanol | CCOCNCCF | 170 | -64 |